Lowest calculated barriers found (electronic energies, gas phase; reactants and products apart; closed-shell steps only)

Reactant: CCSC=C(S)S
Product: CCSC=C=S.S
Barrier: 45.1 ± 0.5 kcal/mol
Reaction energy: 23.3 ± 0.5 kcal/mol

Reactant: CCSC=C(S)S
Product: CCS/C=C(\[S-])[SH2+]
Barrier: 45.6 ± 0.5 kcal/mol
Reaction energy: 40.9 ± 0.5 kcal/mol

Reactant: CCSC=C(S)S
Product: C=C.S=CC(S)S
Barrier: 53.9 ± 0.5 kcal/mol
Reaction energy: 30.0 ± 0.5 kcal/mol

Reactant: CCSC=C(S)S
Product: CC.S=CC(=S)S
Barrier: 56.1 ± 0.5 kcal/mol
Reaction energy: 14.5 ± 0.5 kcal/mol

Reactant: CCSC=C(S)S
Product: CCSC#CS.S
Barrier: 80.9 ± 0.5 kcal/mol
Reaction energy: 34.5 ± 0.5 kcal/mol

* * *

Reactant: Cl[C@@H]1OC[C@H]1[C@@H]1CN1
Product: C=CC1CN1.O=CCl
Barrier: 62.5 ± 0.6 kcal/mol
Reaction energy: 1.9 ± 0.6 kcal/mol

Reactant: Cl[C@@H]1OC[C@H]1[C@@H]1CN1
Product: C=O.Cl/C=C/C1CN1
Barrier: 66.5 ± 2.1 kcal/mol
Reaction energy: 15.2 ± 0.6 kcal/mol

Reactant: Cl[C@@H]1OC[C@H]1[C@@H]1CN1
Product: O=C[C@@H](CCl)[C@@H]1CN1
Barrier: 67.4 ± 0.6 kcal/mol
Reaction energy: -16.6 ± 0.6 kcal/mol

Reactant: Cl[C@@H]1OC[C@H]1[C@@H]1CN1
Product: NC/C=C1\COC1Cl
Barrier: 67.8 ± 0.6 kcal/mol
Reaction energy: -8.5 ± 0.6 kcal/mol

Reactant: Cl[C@@H]1OC[C@H]1[C@@H]1CN1
Product: OC/C(=C/Cl)C1CN1
Barrier: 88.4 ± 0.6 kcal/mol
Reaction energy: -7.4 ± 0.6 kcal/mol

* * *

Reactant: CC(=N)CC=N.CCC/N=N\C
Product: C=NN(CCC)C(N)CC(C)=N
Barrier: 32.0 ± 0.8 kcal/mol
Reaction energy: -25.5 ± 0.8 kcal/mol